Loss of ketene, calculated barrier and reaction energy (electronic energies, gas phase; products apart; closed-shell steps only)

barrier, reaction energy in kJ/mol
- CCN/C(C)=C/OC(C)=O → C=C=O.CCNC(C)C=O: 305 ± 3, 144 ± 3
- CCN/C(C)=C/OC(C)=O → C=C=O.CCN/C(C)=C/O: 324 ± 3, 171 ± 3
- C=C(O)OC(C)OCC → C=C=O.CCOC(C)O: 197 ± 2, 47 ± 2
- C=C(O)CCC=O → C=C=O.CCC=O: 398 ± 1, 74 ± 1
- C[SiH2]CC=O → C=C=O.C[SiH3]: 248 ± 1, 131 ± 1
- CCC(C)(N=S)C(C)=O → C=C=O.CC/C(C)=N/S: 163 ± 9, 26 ± 9
- C=C(CC)C(C)(OC)C(C)=O → C=C=O.CC/C(C)=C(\C)OC: 278 ± 9, 109 ± 2